Substituent effects on [R]c1ccc[nH]1 with acetate (hydrogen transfer between molecules), calculated (electronic energies, gas phase; relative to the pair in contact; products in contact; lowest routes found; ±0.8 kcal/mol)

R = acetyl: CC(=O)[O-].CC(=O)c1ccc[nH]1 → C/C([O-])=C1/C=CC=N1.CC(=O)O

barrier, reaction energy (kcal/mol)
methoxycarbonyl: 0.9, -0.2
ethynyl: 1.2, +0.6
4-cyanophenyl: 2.7, +1.4
bromo: 2.8, +1.1
acetyl: 3.2, +2.7